Addition: 25 computed examples (gas phase, no zero-point energy; relative to separate molecules; closed-shell steps only)

barrier in kJ/mol
C=C1C(=O)C1=O.C=Cc1c[nH]n(O)oo1 → O=C1C(O)=C1CC/C=C1\C=NN(O)OO1: 4 ± 4
B/C=C(/O)Cl.C=CN → B[C@H](C(=O)Cl)[C@H](C)N: 34 ± 2
C=C=C1CC1O.O=C(Cl)C1=CS1 → C#C[C@]1([C@H]2S[C@@H]2C(=O)Cl)C[C@@H]1O: 53 ± 4
C=CCC(=C)C.S=CBr → C=C(C)/C=C/CSCBr: 68 ± 3
C=C(O)C(C)N.CSC1=C(O)C1 → CS[C@H]1C[C@]1(O)CC(=O)[C@@H](C)N: 80 ± 4
C=NOCCN.C=NSCN=S → C=NOCCNSNCSN=C: 86 ± 9
C/N=C/C1=CC1.C=CCN(O)S → C/N=C/C1(C/C=C/N(O)S)CC1: 96 ± 4
NC(Cl)N1BC1.O=c1oc(=O)c(=O)os1 → N[C@H](Cl)N1CB1O[C@H]1OSC(=O)OC1=O: 101 ± 5
C#CC/N=N\C.CC#CN → C=C(C/N=N\C)C(C)=C=N: 116 ± 3
C=C=C=NCCl.ClC1=CCC1 → C=C=C(/N=C\Cl)C1(Cl)CCC1: 127 ± 3
N=CC(=O)F.PCC/C=C\S → O=C(F)CNC(C=S)CCP: 133 ± 3
CC(S)SCCl.C[B-](=C=O)C#[O+] → C[BH-](C#[O+])C(=O)SC(C)SCCl: 133 ± 4
C=C(O)C1PS1.S=C1C=NC1 → O[C@H](C[C@@H]1N=CC1=S)[C@H]1PS1: 134 ± 3
CC1(N=O)C=N1.NOCNS → CC1(N=O)CN1SNCON: 143 ± 3
C/C(S)=N\C#N.C=C(Cl)CNO → C/C(S)=N\C(=N)C/C(Cl)=C\NO: 143 ± 4
CCOC(=N)N.ClC1CC=CO1 → CCOC(=N)N[C@H]1CC[C@@H](Cl)O1: 150 ± 4
O=C=C(Cl)C=S.OC1(CBr)CO1 → O=C(/C(Cl)=C\S)[C@H](Br)[C@]1(O)CO1: 164 ± 4
BC=C=O.CC#CC → BCC(=O)C(C)=C=C: 180 ± 2
C1OC2PN12.O=C=NC#CF → FC#C/N=C/OP1C2OCN21: 184 ± 3
CCC(F)C=O.NOC(=O)NS → CC[C@H](F)[C@@H](O)N(S)C(=O)ON: 184 ± 4
C=C1OC=C1C.CC(C)C(=N)O → CC1=C(C)C(OC(=N)C(C)C)O1: 205 ± 4
C=C(S)/C=N/S.FC1=CCCC1 → FC1=CCC(C/C(S)=C\NS)C1: 215 ± 4
C#C/C=C/S.F[C@H]1O[C@@]1(F)Cl → C=C=C[C@H](S)[C@]1(F)O[C@@]1(F)Cl: 247 ± 3
CC/C=C(/F)Cl.CPNCO → CC[C@H](OCNPC)[C@@H](F)Cl: 250 ± 3
C1CCSNC1.F/C(Cl)=C1\CN1 → F[C-](Cl)[C@]1([C@H]2CCCNS2)C[NH2+]1: 311 ± 4